Easiest reactions found, calculated (electronic energies, gas phase; products apart; from a machine-learned potential, ±0.6 kcal/mol)

{
 "reactant": "CC1=C(N)C[C@@H](Br)[C@H]1[SiH3]",
 "reactions_kcal_mol": [
  {
   "product": "CC1=C(N)CCC1([SiH3])Br",
   "barrier": 50.7,
   "reaction_energy": -4.1
  },
  {
   "product": "CC1=CC(Br)C=C1N.[SiH4]",
   "barrier": 55.9,
   "reaction_energy": 26.4
  },
  {
   "product": "C[C@@H]1C(=N)C[C@@H](Br)[C@H]1[SiH3]",
   "barrier": 75.5,
   "reaction_energy": -0.4,
   "type": "[1,3] hydrogen shift"
  },
  {
   "product": "CC(=C=N)[C@H]([SiH3])[C@@H](C)Br",
   "barrier": 105.5,
   "reaction_energy": 24.4
  }
 ]
}


{
 "reactant": "C[C@@H]1C[C@@](F)(Br)[C@H]1C",
 "reactions_kcal_mol": [
  {
   "product": "Br.C[C@@H]1C=C(F)[C@H]1C",
   "barrier": 53.4,
   "reaction_energy": 26.5,
   "type": "loss of hydrogen bromide"
  },
  {
   "product": "C[C@H](Br)[C@]1(F)C[C@H]1C",
   "barrier": 60.5,
   "reaction_energy": 6.5
  },
  {
   "product": "CC1=C(Br)CC1C.F",
   "barrier": 67.0,
   "reaction_energy": 17.2,
   "type": "loss of hydrogen fluoride"
  }
 ]
}


{
 "reactant": "CSC1=C2[C@H]([C@@H]2C)[C@@H](C)O1",
 "reactions_kcal_mol": [
  {
   "product": "CSC(=O)[C@]12[C@H]([C@H]1C)[C@@H]2C",
   "barrier": 17.2,
   "reaction_energy": -26.8,
   "type": "[1,3] shift of a group"
  },
  {
   "product": "C=C[C@H]1C=C(SC)O[C@@H]1C",
   "barrier": 48.8,
   "reaction_energy": -37.2
  }
 ]
}